Easiest reactions found, calculated (electronic energies, gas phase; reactants and products apart; from a machine-learned potential)

Reactions of C#CC1(SC)CC1

| product | barrier (kcal/mol) | reaction energy (kcal/mol) | kind |
|---|---|---|---|
| C=C=C1CC1.C=S | 50.4 ± 0.5 | 36.1 ± 0.5 |  |
| C[S+]1C=[C-]C12CC2 | 59.7 ± 0.5 | 59.1 ± 0.5 | ring closure (ring of 4) |

Reactions of FC([SiH3])S.O=CC(=S)N=O

| product | barrier (kcal/mol) | reaction energy (kcal/mol) | kind |
|---|---|---|---|
| O=C[C@@H]1SN1O[SiH2][C@H](F)S | 16.3 ± 2.1 | -52.7 ± 2.1 |  |
| O=C/C(=N/O)SC(F)([SiH3])S | 25.7 ± 2.1 | -41.0 ± 2.1 | addition |
| O=C/C(S)=N\O[SiH2]C(F)S | 28.6 ± 2.1 | -71.9 ± 2.1 | addition |
| O=N/C(S)=C\O[SiH2]C(F)S | 30.8 ± 2.1 | -55.0 ± 2.1 | addition |
| O=NC(=S)CO[SiH2]C(F)S | 32.8 ± 2.1 | -47.9 ± 2.1 | addition |

Reactions of O=C1C=CC([O-])(O)C=C1c1ccccc1

| product | barrier (kcal/mol) | reaction energy (kcal/mol) | kind |
|---|---|---|---|
| O=C1C=CC([O-])=C(c2ccccc2)C1O | 11.5 ± 0.6 | -8.7 ± 0.6 | [1,2] shift of a group |
| O=C1C=C(c2ccccc2)C([O-])=CC1O | 14.4 ± 0.6 | -1.5 ± 0.6 | [1,2] shift of a group |